Calculated barriers (gas phase, electronic energies; relative to separate molecules; closed-shell steps only)

**CC(O)NNS.O=CC1(Br)NN1**
  C[C@@H](O)N(NS)[C@H](O)C1(Br)NN1   barrier 24.7 ± 0.8 kcal/mol
  C[C@@H](O)N(NS)[C@@H](O)C1(Br)NN1   barrier 27.6 ± 0.8 kcal/mol
  C[C@@H](O)NNS[C@H](O)C1(Br)NN1   barrier 37.8 ± 0.8 kcal/mol
  C[C@@H](O)NN(S)[C@H](O)C1(Br)NN1   barrier 39.7 ± 0.8 kcal/mol
  BrC1NN1.CC(NNS)OC=O   barrier 73.2 ± 0.8 kcal/mol


**BNC(C)(N)C(=C)C**
  [BH2-]=NC(C)([NH3+])C(=C)C   barrier 51.4 ± 0.6 kcal/mol
  BNC1(C)NC1(C)C   barrier 77.0 ± 0.6 kcal/mol
  BNC(C)=N.C=CC   barrier 98.7 ± 0.6 kcal/mol


**CC(Cl)C=O.O=[O+][O-]**
  CC(Cl)C1OOOO1   barrier 16.8 ± 0.6 kcal/mol
  CC(Cl)C(=O)OOO   barrier 18.5 ± 2.2 kcal/mol
  CC(Cl)(C=O)OOO   barrier 22.6 ± 2.1 kcal/mol


**N#CCC(=O)OO[N+](=O)[O-]**
  N#CCC(=O)O[N+](=O)O[O-]   barrier 49.1 ± 0.7 kcal/mol
  N#CC=C=O.O=[N+]([O-])OO   barrier 65.5 ± 0.7 kcal/mol
  N#CC1OC1=O.O=[N+]([O-])O   barrier 68.9 ± 2.1 kcal/mol